Computed activation energies (gas phase, electronic energies; relative to separate molecules; closed-shell steps only)

C[NH:1][C@@H:2]1C=C[C@H:3]([F:4])[O:5]1 → C/[N:1]=[CH:2]/C=C\[CH:3]=[O:5].[FH:4] (loss of hydrogen fluoride): broken N1–H6, C2–O5, C3–F4; formed F4–H6; barrier 141 ± 2 kJ/mol

F[C@H]1O[C@@H:3]([NH:2][CH3:1])C=[CH:4]1 → FC1O[CH:3]=C[CH2:4]1.[CH2:1]=[NH:2] (fragmentation): broken C1–H5, N2–C3; formed C4–H5; barrier 231 ± 2 kJ/mol

C[NH:1][C@@H:2]1C=C[C@H](F)[O:3]1 → C/[N:1]=[CH:2]\C=C/C(F)[OH:3] (rearrangement): broken N1–H4, C2–O3; formed O3–H4; barrier 268 ± 2 kJ/mol

CN[C@H:1]1[CH:2]=C[C@@H:3](F)[O:4]1 → CN[C:1]([CH2:2]/C=[CH:3]/F)=[O:4] (rearrangement): broken C1–H5, C3–O4; formed C2–H5; barrier 300 ± 2 kJ/mol

C[NH:1][C@H:2]1O[C@@H](F)C=[CH:3]1 → C/[N:1]=[CH:2]/OC(F)C=[CH2:3] (rearrangement): broken N1–H4, C2–C3; formed C3–H4; barrier 361 ± 2 kJ/mol

C[NH:1][C@H:2]1O[C@@H](F)C=[CH:3]1 → C/[N:1]=[CH:2]\OC(F)C=[CH2:3] (rearrangement): broken N1–H4, C2–C3; formed C3–H4; barrier 435 ± 2 kJ/mol

COP(=O)(OCC(=O)[NH2:2])[O-:1] → COP(=O)(OCC([O-])=[NH:2])[OH:1] ([1,6] hydrogen shift): broken N2–H3; formed O1–H3; barrier 119 ± 3 kJ/mol

CO[P:1]([O-])(OCC(=O)[NH2:3])=[O:2] → CO[P:1]1([O-])([OH:2])OCC(=O)[NH:3]1 (rearrangement): broken N3–H4; formed P1–N3, O2–H4; barrier 136 ± 3 kJ/mol

COP(=O)([O-])OCC([NH2:1])=[O:2] → COP(=O)([O-])OCC(=[NH:1])[OH:2] ([1,3] hydrogen shift): broken N1–H3; formed O2–H3; barrier 203 ± 3 kJ/mol

COP(=O)([O-])O[CH2:1]C(N)=[O:2] → COP(=O)([O-])O/[CH:1]=C(\N)[OH:2] ([1,3] hydrogen shift): broken C1–H3; formed O2–H3; barrier 293 ± 3 kJ/mol

C#C[C@@:1]1([OH:2])[SiH2]SNC(=[O:3])[C@@H:4]1N → C#C[C:1]([SiH2]SN/C([OH:3])=[CH:4]/N)=[O:2] (rearrangement): broken C1–C4, O2–H5; formed O3–H5; barrier 167 ± 3 kJ/mol

O=C1NS[SiH2][C@:2](O)(C#[CH:1])[C@H:3]1[NH2:4] → O=C(NS[SiH2][C:2](O)=C=[CH2:1])[CH:3]=[NH:4] (rearrangement): broken C2–C3, N4–H5; formed C1–H5; barrier 193 ± 3 kJ/mol

C#C[C@@]1(O)[SiH2]S[NH:1]C(=[O:2])[C@@H]1N → C#C[C@@]1(O)[SiH2]S[N:1]=C([OH:2])[C@@H]1N ([1,3] hydrogen shift): broken N1–H3; formed O2–H3; barrier 200 ± 3 kJ/mol

C#C[C@]1(O)[C@@H](N)C(=[O:4])[NH:3][S:2][SiH2:1]1 → C#C[C@]1(O)[C@@H](N)C(=[NH:3])[OH+:4][Si@@H:1]1[S-:2] (rearrangement): broken Si1–H5, S2–N3; formed Si1–O4, O4–H5; barrier 306 ± 3 kJ/mol

N[C@H]1C(=O)NS[SiH2][C@@]1([C:2]#[CH:1])[OH:3] → N[C@H]1C(=O)NS[SiH2][C@]12[C:2](=[CH2:1])[O:3]2 (rearrangement): broken O3–H4; formed C1–H4, C2–O3; barrier 338 ± 3 kJ/mol

C#C[C@@:1]1([OH:2])[SiH2]SNC(=O)[C@@H:3]1N → C#C[C:1]([SiH2]SNC(=O)[CH2:3]N)=[O:2] (rearrangement): broken C1–C3, O2–H4; formed C3–H4; barrier 338 ± 3 kJ/mol

C=NC[SiH2:3]N.CP1C[CH:1]([OH:2])C1 → C=NC[SiH:3](N)[OH:2].CP1C[CH2:1]C1 (exchange): broken C1–O2, Si3–H4; formed C1–H4, O2–Si3; barrier 277 ± 3 kJ/mol

C=NC[SiH2][NH2:3].C[P:1]1CC(O)[CH2:2]1 → C=NC[SiH2][NH:3][P:1](C)CC(O)[CH3:2] (two become one): broken P1–C2, N3–H4; formed P1–N3, C2–H4; barrier 329 ± 3 kJ/mol

COP(=O)([O:2][CH2:1][CH2:4]C)[O-:3] → COP([O-])(=[O:2])[OH:3].C[CH:4]=[CH2:1] (loss of propene): broken C1–O2, C4–H5; formed O3–H5; barrier 187 ± 3 kJ/mol

CC[CH2:1][O:2][P:3](=O)([O-])OC → CC[CH:1]=[O:2].CO[PH:3](=O)[O-] (fragmentation): broken C1–H4, O2–P3; formed P3–H4; barrier 322 ± 3 kJ/mol

CCCO[P:1](=O)([O-])[O:2][CH3:3] → CCCO[PH:1](=O)[O-].[O:2]=[CH2:3] (loss of formaldehyde): broken P1–O2, C3–H4; formed P1–H4; barrier 323 ± 3 kJ/mol

COP(=O)([O-])O[CH2:1][CH2:2][CH3:3] → COP(=O)([O-])O[CH3:1].[CH2:2]=[CH2:3] (loss of ethylene): broken C1–C2, C3–H4; formed C1–H4; barrier 383 ± 3 kJ/mol

O=C1N2CC(=O)[N:2]2[S:1]1 → O=C([N+]1=[N:2]C(=O)C1)[S-:1] (ring opening): broken S1–N2; barrier 124 ± 9 kJ/mol

O=C1C[N:1]2[C:2](=O)[S:3][N:4]12 → O=C(C[N:1]=[C:2]=O)[N:4]=[S:3] (rearrangement): broken N1–N4, C2–S3; barrier 125 ± 9 kJ/mol

O=[C:1]1[CH2:2][N:3]2[C:4](=O)[S:5][N:6]12 → O=[C:1]=[N:6][N:3]=[CH2:2].O=[C:4]=[S:5] (fragmentation): broken C1–C2, N3–C4, S5–N6; barrier 195 ± 9 kJ/mol

C1=CC2=CC2O1.ClC#C[O:3][CH2:2][OH:1] → C1=CC2=CC2O1.ClC#C[OH:3].[O:1]=[CH2:2] (loss of formaldehyde): broken O1–H4, C2–O3; formed O3–H4; barrier 162 ± 4 kJ/mol

O=[C:1]=C(Cl)/N=C1/OC[CH2:2]1 → O=[CH:1]/C(Cl)=N\C1=[CH:2]CO1 ([1,5] hydrogen shift): broken C2–H3; formed C1–H3; barrier 185 ± 3 kJ/mol